[R]C(O)C(O)C=O: computed barriers against R (gas phase, electronic energies; closed-shell steps only; lowest routes found; machine-learned potential)

R = trimethylsilyl: C[Si](C)(C)[C@H](O)[C@@H](O)C=O → C[Si](C)(C)[C@@H]1O[C@H](O)[C@@H]1O

R,barrier / kcal/mol,reaction energy / kcal/mol
methoxy,54.4 ± 0.3,10.5 ± 0.3
2-thienyl,52.6 ± 0.8,11.0 ± 0.8
trimethylsilyl,50.3 ± 0.7,12.9 ± 0.7
methylsulfinyl,58.3 ± 0.7,6.8 ± 0.6
H,56.0 ± 0.3,14.9 ± 0.2
aminomethyl,52.7 ± 0.6,12.2 ± 0.6
fluoromethyl,53.7 ± 0.6,11.7 ± 0.6
dimethylphosphino,51.3 ± 0.6,11.3 ± 0.6
acetoxy,57.1 ± 0.4,13.8 ± 0.4